Calculated start, saddle point and product (gas phase, electronic energies; machine-learned potential, ±0.7 kcal/mol)

C=C1ONCSC1(C)CBr → CC(=O)C(C)(CBr)SC=N

20
reactant, positions in Å
C -1.963 -0.868 0.422
C -0.650 -0.640 0.390
O 0.124 -1.388 1.258
N 1.191 -0.681 1.934
C 0.896 0.729 1.992
S 0.977 1.548 0.371
C 0.060 0.266 -0.586
C -0.905 0.991 -1.514
C 1.015 -0.624 -1.386
Br 2.102 0.353 -2.664
H -2.628 -0.425 -0.300
H -2.366 -1.543 1.161
H 2.006 -0.817 1.341
H -0.083 0.855 2.448
H 1.647 1.205 2.618
H -1.657 1.525 -0.937
H -0.358 1.714 -2.115
H -1.392 0.286 -2.186
H 1.715 -1.151 -0.748
H 0.443 -1.343 -1.968

20
transition state, 28 kcal/mol above the reactant
C -1.732 -0.456 0.901
C -0.526 -0.808 0.291
O 0.190 -1.708 0.810
N 1.296 -0.517 2.288
C 0.697 0.673 1.927
S 1.057 1.356 0.285
C 0.111 0.113 -0.744
C -0.892 0.857 -1.615
C 1.076 -0.713 -1.582
Br 2.151 0.368 -2.786
H -2.383 0.311 0.513
H -2.067 -1.069 1.726
H 1.968 -0.802 1.579
H -0.447 0.481 1.924
H 0.782 1.437 2.703
H -1.550 1.481 -1.017
H -0.366 1.504 -2.312
H -1.490 0.146 -2.188
H 1.773 -1.259 -0.960
H 0.526 -1.404 -2.217

20
product, -46 kcal/mol relative to the reactant
C -1.902 -0.332 1.023
C -0.718 -0.842 0.249
O -0.411 -2.015 0.263
N 1.682 -0.291 2.181
C 1.483 0.899 1.788
S 0.634 1.580 0.399
C 0.108 0.149 -0.595
C -0.798 0.725 -1.690
C 1.288 -0.611 -1.198
Br 2.385 0.470 -2.377
H -2.614 0.165 0.367
H -2.380 -1.174 1.515
H 1.275 -1.002 1.579
H -1.578 0.396 1.763
H 1.879 1.718 2.385
H -1.637 1.267 -1.260
H -0.232 1.405 -2.321
H -1.177 -0.088 -2.309
H 1.962 -0.989 -0.439
H 0.926 -1.441 -1.795

Bond lengths, start to saddle to product (Å; atoms in order): O3-N4 1.45, 2.20, 3.32; C5-H14 1.09, 1.16, 3.10; C1-H14 3.26, 1.89, 1.09


C=C(C)CSSCNC(C)=O → C=C(C)CSSCNC(=C)O ([1,3] hydrogen shift)

24
reactant, positions in Å
C -0.428 -2.165 1.662
S -1.375 -0.622 1.865
S -1.913 -0.183 -0.043
C -0.568 0.903 -0.652
N 0.791 -2.003 0.931
C 0.992 -2.588 -0.291
C 2.303 -2.238 -0.950
O 0.194 -3.355 -0.790
C -0.903 2.359 -0.557
C -1.055 2.928 0.820
C -1.055 3.092 -1.663
H -0.245 -2.505 2.682
H -1.032 -2.897 1.132
H 0.317 0.654 -0.067
H -0.399 0.607 -1.687
H 1.469 -1.344 1.267
H 2.153 -2.216 -2.025
H 3.028 -3.019 -0.724
H 2.704 -1.283 -0.615
H -1.863 2.426 1.354
H -1.272 3.993 0.781
H -0.146 2.775 1.403
H -1.293 4.145 -1.608
H -0.944 2.654 -2.647

24
transition state, 66 kcal/mol above the reactant
C -0.563 -2.192 1.635
S -1.491 -0.642 1.828
S -1.906 -0.157 -0.100
C -0.483 0.861 -0.652
N 0.751 -1.991 1.074
C 1.110 -2.415 -0.135
C 2.194 -1.982 -0.969
O 0.405 -3.288 -0.776
C -0.756 2.330 -0.565
C -0.863 2.913 0.810
C -0.899 3.058 -1.675
H -0.497 -2.619 2.636
H -1.104 -2.870 0.982
H 0.369 0.569 -0.039
H -0.290 0.552 -1.678
H 1.373 -1.352 1.537
H 1.139 -2.826 -1.664
H 2.962 -2.745 -1.051
H 2.590 -0.978 -0.850
H -1.666 2.432 1.370
H -1.060 3.982 0.770
H 0.060 2.749 1.369
H -1.098 4.120 -1.625
H -0.820 2.610 -2.655

24
product, +24 kcal/mol relative to the reactant
C -0.516 -2.166 1.772
S -1.408 -0.564 1.721
S -1.754 -0.259 -0.259
C -0.380 0.816 -0.810
N 0.850 -2.163 1.332
C 1.170 -2.338 -0.002
C 2.160 -1.701 -0.643
O 0.399 -3.310 -0.558
C -0.698 2.276 -0.719
C -0.872 2.848 0.654
C -0.812 3.014 -1.825
H -0.560 -2.438 2.827
H -1.076 -2.892 1.193
H 0.491 0.543 -0.217
H -0.187 0.522 -1.842
H 1.434 -1.480 1.785
H 0.524 -3.279 -1.509
H 2.467 -2.009 -1.630
H 2.702 -0.908 -0.155
H -1.708 2.368 1.167
H -1.061 3.918 0.611
H 0.016 2.670 1.262
H -1.034 4.072 -1.772
H -0.687 2.579 -2.807

Bond lengths, start to saddle to product (Å; atoms in order): C7-H17 1.09, 1.52, 2.43; O8-H17 2.58, 1.24, 0.96


CCOC(=O)N1CCCN1 → C=C.O=C(O)N1CCCN1 (loss of ethylene)

22
reactant, positions in Å
C -2.627 2.312 0.513
C -2.440 0.864 0.899
O -1.069 0.461 0.761
C -0.701 0.121 -0.498
O -1.446 0.096 -1.444
N 0.647 -0.126 -0.515
C 1.392 -0.468 0.710
C 2.545 -1.320 0.184
C 1.947 -1.894 -1.097
N 1.158 -0.799 -1.660
H -2.391 2.458 -0.538
H -3.663 2.605 0.678
H -1.987 2.954 1.116
H -2.661 0.701 1.951
H -3.062 0.211 0.291
H 0.753 -1.032 1.388
H 1.726 0.431 1.223
H 2.853 -2.078 0.901
H 3.407 -0.698 -0.055
H 1.276 -2.723 -0.874
H 2.686 -2.226 -1.824
H 1.785 -0.149 -2.120

22
transition state, 50 kcal/mol above the reactant
C -2.901 2.099 0.179
C -2.444 1.521 1.371
O -1.038 0.254 1.053
C -0.577 0.272 -0.132
O -1.244 0.628 -1.149
N 0.745 -0.058 -0.273
C 1.426 -0.811 0.796
C 2.456 -1.644 0.034
C 1.822 -1.739 -1.352
N 1.202 -0.432 -1.567
H -2.130 1.365 -0.632
H -3.892 1.817 -0.155
H -2.605 3.119 -0.025
H -1.776 2.063 2.022
H -3.019 0.747 1.853
H 0.700 -1.432 1.320
H 1.878 -0.135 1.518
H 2.628 -2.611 0.502
H 3.408 -1.116 -0.029
H 1.038 -2.497 -1.367
H 2.528 -1.947 -2.152
H 1.921 0.234 -1.824

22
product, +12 kcal/mol relative to the reactant
C -3.736 2.498 -0.105
C -3.366 1.966 1.060
O -0.599 0.231 1.437
C -0.183 0.249 0.296
O -0.875 0.735 -0.745
N 1.066 -0.174 -0.036
C 1.793 -1.024 0.922
C 2.722 -1.837 0.024
C 1.970 -1.820 -1.306
N 1.389 -0.480 -1.388
H -1.711 1.056 -0.374
H -4.560 2.092 -0.674
H -3.229 3.358 -0.519
H -2.538 2.360 1.630
H -3.870 1.105 1.473
H 1.079 -1.648 1.457
H 2.324 -0.415 1.650
H 2.896 -2.837 0.413
H 3.684 -1.337 -0.088
H 1.158 -2.548 -1.300
H 2.598 -2.002 -2.176
H 2.118 0.171 -1.662

Changing bonds at start, saddle and product (Å; atoms numbered as listed): C1-H11 1.09, 1.34, 2.50; C2-O3 1.44, 1.92, 3.29; O5-H11 2.70, 1.26, 0.97